Isomers by computed energy, kJ/mol (electronic energies, gas phase; best shapes found; ±2 kJ/mol)

| isomer | energy |
|---|---|
| CC(=O)N(C)C(=N)Br | 0 |
| CC(=O)CNC(=N)Br | 6 |
| CC1(O)CN=C(Br)N1 | 8 |
| CC1(O)CNC(Br)=N1 | 8 |
| C=C(O)C/N=C(\N)Br | 69 |
| CC1(O)CN1C(=N)Br | 113 |

---

| isomer | energy |
|---|---|
| C[C@]1(Br)C(=O)CN2CC[C@H]1C2 | 0 |
| C=C1CCNCC(=O)C1(C)Br | 52 |
| C[C@]1(Br)C(=O)CN2CC[C@@]21C | 74 |
| C=C(O)[C@](C)(Br)[C@@]1(C)CC=N1 | 141 |

---

| isomer | energy |
|---|---|
| FC(F)C1=CCCC1 | 0 |
| F/C=C1\CCCC1F | 30 |
| FC(F)[C@H]1[C@H]2CC[C@H]21 | 139 |

---

| isomer | energy |
|---|---|
| CC(=N)[C@@H]1ONC(=N)[C@H]1N | 0 |
| CC(=N)[C@H](ON)[C@H](N)C#N | 17 |
| C/C(N)=C(\ON)C(N)C#N | 33 |